Easiest reactions found, calculated (gas phase, no zero-point energy; products apart; from a machine-learned potential, ±0.7 kcal/mol)

Start: NCC1(Cl)CCC1=C=CO
- NCC1(Cl)CC/C1=C\C=O: ΔE -22.6 kcal/mol, activation energy 50.2 kcal/mol
- NCC1(Cl)CC/C1=C/C=O: ΔE -23.0 kcal/mol, activation energy 50.5 kcal/mol
- Cl.NCC1=C(C#CO)CC1: ΔE 27.7 kcal/mol, activation energy 51.7 kcal/mol
- Cl.NCC1=CCC1=C=CO: ΔE 22.8 kcal/mol, activation energy 59.5 kcal/mol
- CCC(Cl)(C#CC=O)CN: ΔE -8.4 kcal/mol, activation energy 65.1 kcal/mol
- NCC1(Cl)CC=C1/C=C/O: ΔE -15.8 kcal/mol, activation energy 85.9 kcal/mol
- C=N.OC=C=C1CCC1Cl: ΔE 26.8 kcal/mol, activation energy 104.2 kcal/mol